[1,3] shift of a group, calculated barrier and reaction energy (electronic energies, gas phase; closed-shell steps only; from a machine-learned potential)

(barrier, reaction energy; eV)
CC12CCC(=N1)CO2>>CC1=NC2(CC2)CO1  0.84 ± 0.09  -3.18 ± 0.09
COc1ccc(OC)[nH]1>>COC1=CC(C)C(=O)N1  2.07 ± 0.09  -1.05 ± 0.03
C=C=C(CO)C(C)Cl>>C=C(Cl)/C(=C\C)CO  2.12 ± 0.02  -0.48 ± 0.02
FC#CC(F)P>>FC(F)=C=CP  2.47 ± 0.02  -0.80 ± 0.02